Calculated relative energies of isomers, eV (gas phase, electronic energies; best shapes found; ±0.03 eV)

isomer,energy
CSCC(=O)/C=C(\C)CO,0.00
CSCC(=O)[C@H]1OC[C@@H]1C,0.51
CSC[C@H]1O[C@@H]1[C@@H](C)C=O,0.73
C=CCO/C=C(/O)CSC,1.17

isomer,energy
CBN1[SiH2]C(C)([SiH3])CS1,0.00
CB[Si@@H](N)[C@@](C)([SiH3])C=S,1.51
CB[Si@H]1NSC[C@]1(C)[SiH3],1.58

isomer,energy
S=C1CCOCC1,0.00
CC1OCCC1=S,0.00
SC1=CCOCC1,0.17
C1CC2(CO1)CS2,0.30
C=CC(=S)CCO,0.50
S[C@]12CCO[C@H]1C2,0.76
C=COCCC=S,0.95
C1CC2(CC2)SO1,1.11

isomer,energy
C=C1CCNC(O)OC1,0.00
C=C(C)CCC(=O)NO,0.75
C[C@]12CC[C@H](OC1)N2O,0.91
C=C1CCC(NO)OC1,1.40
C=C(CO)CC/C=N\O,1.58
C=C(CC)CO/C=N/O,1.68

isomer,energy
C[C@H](S)[C@](N)(S)[SiH2]O,0.00
C[C@H](SO)[C@@](N)([SiH3])S,2.21
C[C@H](SO)[C@@]([NH3+])([SiH3])[S-],2.86

isomer,energy
S=C(Br)C1=CCO1,0.00
S=CC1=C(Br)CO1,0.16
S=C=C1OCC1Br,0.44

isomer,energy
C=N/C(=N\C#N)PCF,0.00
FCPC1=NCN=C=N1,0.95
FC/P=C1\N=C=NCN1,1.16

isomer,energy
CC[C@H](C)[C@H]1N=CO[SiH2]1,0.00
CC/C(C)=C\[SiH2]/N=C\O,0.64
CC[C@H](C)[C@H]([SiH3])N=C=O,1.02
CC[C@H](C)[C@@H]1[SiH2]N1C=O,1.46
CC[C@H](C)[C@@H]1[SiH-]/[N+]1=C\O,2.47

isomer,energy
C=C(C)O[SiH2]OCCF,0.00
CC(=O)C[SiH2]OCCF,0.48
C/C(O)=C/[SiH2]OCCF,0.74
C=C(O)C[SiH2]OCCF,1.00

isomer,energy
CO[SiH2]OSC,0.00
CO[SiH2]S(C)=O,1.38
CO[SiH-][S+](C)O,2.27
[CH2-][S+](O)[SiH2]OC,2.30